Lowest calculated barriers found (electronic energies, gas phase; relative to separate molecules; products apart, ions in contact; closed-shell steps only; machine-learned potential)

CO/N=C1\NS1
- CON=C=[NH+][S-]: barrier 33 ± 1 kcal/mol, reaction energy 17 ± 1 kcal/mol

---

CCC1(O)CCC=C1C
- C=C.CC1=C(O)CCC1: barrier 63 ± 1 kcal/mol, reaction energy 27 ± 1 kcal/mol
- CCC1=C(C)C=CC1.O: barrier 63 ± 1 kcal/mol, reaction energy 11 ± 1 kcal/mol
- CCC1=C(C)C(O)CC1: barrier 65 ± 1 kcal/mol, reaction energy 1 ± 1 kcal/mol
- C/C=C1/CCC=C1C.O: barrier 66 ± 1 kcal/mol, reaction energy 13 ± 1 kcal/mol
- CC[C@@]12CCC[C@]1(C)O2: barrier 70 ± 1 kcal/mol, reaction energy 7 ± 1 kcal/mol
- CC.CC1=C(O)CC=C1: barrier 74 ± 1 kcal/mol, reaction energy 20 ± 1 kcal/mol
- C/C=C/CCC(=O)CC: barrier 83 ± 1 kcal/mol, reaction energy 6 ± 1 kcal/mol
- CC/C=C(/C)C(=O)CC: barrier 84 ± 1 kcal/mol, reaction energy 6 ± 1 kcal/mol
- CC.CC1=CCCC1=O: barrier 85 ± 1 kcal/mol, reaction energy 5 ± 1 kcal/mol

---

COC(N=O)P(C)C
- C=PC.CO/C=N\O: barrier 32 ± 1 kcal/mol, reaction energy 13 ± 1 kcal/mol
- CO/C=N/OP(C)C: barrier 37 ± 1 kcal/mol, reaction energy -30 ± 1 kcal/mol
- C=O.CP(C)/C=N/O: barrier 46 ± 1 kcal/mol, reaction energy -5 ± 1 kcal/mol
- CO/C(=N/O)P(C)C: barrier 55 ± 1 kcal/mol, reaction energy -22 ± 1 kcal/mol
- CN=O.CP(C)C=O: barrier 60 ± 1 kcal/mol, reaction energy 6 ± 1 kcal/mol

---

CC#CC(=O)N=C=C1CC1
- CC#C/C(O)=N/C1=C2CC21: barrier 46 ± 1 kcal/mol, reaction energy 27 ± 1 kcal/mol
- C=C=C=C(O)N=C=C1CC1: barrier 63 ± 1 kcal/mol, reaction energy 21 ± 1 kcal/mol

---

COCC(=O)O.FC1C=CN=C1
- CO[C@@H](C(=O)O)[C@@H]1C=NC[C@H]1F: barrier 40 ± 2 kcal/mol, reaction energy -32 ± 1 kcal/mol
- CO/C=C(/[O-])O.FC1C=[N+]=CC1: barrier 43 ± 1 kcal/mol, reaction energy 36 ± 2 kcal/mol
- COCC(=O)O[C@@H]1N=CC[C@H]1F: barrier 44 ± 1 kcal/mol, reaction energy -21 ± 1 kcal/mol
- O=C(O)COC[C@@H]1C=NC[C@H]1F: barrier 47 ± 2 kcal/mol, reaction energy -31 ± 1 kcal/mol
- O=C(O)COC[C@@H]1C=NC[C@@H]1F: barrier 49 ± 2 kcal/mol, reaction energy -29 ± 1 kcal/mol

---

C[C@@]1(OCCl)CCC[C@H]1O
- C=C1CCCC1O.C=O.Cl: barrier 56 ± 1 kcal/mol, reaction energy 33 ± 1 kcal/mol
- CCCC(C)(C=O)OCCl: barrier 89 ± 1 kcal/mol, reaction energy 9 ± 1 kcal/mol